Computed activation energies (gas phase, no zero-point energy; relative to separate molecules; closed-shell steps only; from a machine-learned potential)

Reactant: CN[C@H]1PC[C@H]1N=O
Product: C/N=C/PC/C=N/O
Barrier: 23 ± 1 kcal/mol

Reactant: CN[C@H]1PC[C@H]1N=O
Product: C/N=C/PC/C=[NH+]/[O-]
Barrier: 29 ± 1 kcal/mol

Reactant: CN[C@H]1PC[C@H]1N=O
Product: C=P.CN/C=C\N=O
Barrier: 46 ± 1 kcal/mol

Reactant: CN[C@H]1PC[C@H]1N=O
Product: CNC1PC/C1=N/O
Barrier: 58 ± 1 kcal/mol

Reactant: C=N[C@H]1C=C(S)C[C@H]1[SiH3]
Product: C#N.[SiH3][C@H]1C=C[C@H](S)C1
Barrier: 49 ± 1 kcal/mol

Reactant: C=N[C@H]1C=C(S)C[C@H]1[SiH3]
Product: CN1[SiH2][C@@H]2CC(S)=C[C@@H]21
Barrier: 51 ± 1 kcal/mol

Reactant: C=N[C@H]1C=C(S)C[C@H]1[SiH3]
Product: C=N[C@H]1CC(=S)C[C@H]1[SiH3]
Barrier: 53 ± 1 kcal/mol

Reactant: C=N[C@H]1C=C(S)C[C@H]1[SiH3]
Product: C=[NH+][C@H]1C=C([S-])C[C@H]1[SiH3]
Barrier: 55 ± 1 kcal/mol

Reactant: C=N[C@H]1C=C(S)C[C@H]1[SiH3]
Product: C=N[C@H]1[C@H]2[SiH2][C@@H]1C[C@H]2S
Barrier: 68 ± 1 kcal/mol

Reactant: C=N[C@H]1C=C(S)C[C@H]1[SiH3]
Product: C=N[C@@H](C=C=S)[C@@H](C)[SiH3]
Barrier: 74 ± 1 kcal/mol

Reactant: CCB(CC)C1(C)CO1
Product: CCB(CC)C(C)C=O
Barrier: 57 ± 2 kcal/mol

Reactant: CCB(CC)C1(C)CO1
Product: C=C(CO)B(CC)CC
Barrier: 59 ± 1 kcal/mol

Reactant: CC(C)C=C=O.[NH-]C1=C=CP=[NH+]1
Product: CC(C)CC(=O)NC1=C=CP=N1
Barrier: 20 ± 2 kcal/mol

Reactant: ClC[C@H]1C[C@@H]2O[C@]2(Br)O1
Product: O=C1C[C@H](CCl)O[C@H]1Br
Barrier: 44 ± 1 kcal/mol

Reactant: ClC[C@H]1C[C@@H]2O[C@]2(Br)O1
Product: O=C(Br)[C@H]1C[C@H](CCl)O1
Barrier: 55 ± 1 kcal/mol

Reactant: ClC[C@H]1C[C@@H]2O[C@]2(Br)O1
Product: O[C@@]1(Br)C=C[C@H](CCl)O1
Barrier: 58 ± 1 kcal/mol

Reactant: ClC[C@H]1C[C@@H]2O[C@]2(Br)O1
Product: Cl[C@@H]1CO[C@@]2(Br)O[C@H]2C1
Barrier: 59 ± 1 kcal/mol

Reactant: ClC[C@H]1C[C@@H]2O[C@]2(Br)O1
Product: C=C1C[C@@H]2O[C@]2(Br)O1.Cl
Barrier: 67 ± 1 kcal/mol

Reactant: ClC[C@H]1C[C@@H]2O[C@]2(Br)O1
Product: O[C@@]1(Br)O[C@H]1C/C=C/Cl
Barrier: 68 ± 1 kcal/mol

Reactant: N=C/C=C(\S)Cl.ONC(F)(F)P1OS1
Product: N=CCC(=S)Cl.[O-][NH2+]C(F)(F)P1OS1
Barrier: 25 ± 1 kcal/mol

Reactant: N=C/C=C(\S)Cl.ONC(F)(F)P1OS1
Product: N/C=C\C(S)(Cl)N(O)C(F)(F)P1OS1
Barrier: 32 ± 1 kcal/mol